Easiest reactions found, calculated (electronic energies, gas phase; products apart, ions in contact; from a machine-learned potential, ±0.6 kcal/mol)

Reactions of C=C(C)N(CN=O)OC
  C=NOC/C(C)=N/OC   barrier 30.3 kcal/mol; energy change -21.9 kcal/mol
  C=O.CC(C)=NCN=O   barrier 35.6 kcal/mol; energy change -25.0 kcal/mol
  C=C1CONCN1OC   barrier 39.4 kcal/mol; energy change -13.8 kcal/mol
  CON1C=NOC1(C)C   barrier 44.9 kcal/mol; energy change -33.0 kcal/mol
  C=C(C)/N=C/N=O.CO   barrier 52.0 kcal/mol; energy change -19.0 kcal/mol
Reactions of CC(=O)c1ocnc1O
  C/C(O)=C1\OC=NC1=O   barrier 8.3 kcal/mol; energy change 2.4 kcal/mol
  CC(=O)c1oc[nH+]c1[O-]   barrier 55.8 kcal/mol; energy change 16.9 kcal/mol
  C.O=C=C1OC=NC1=O   barrier 69.7 kcal/mol; energy change 36.2 kcal/mol
  CC(=O)C1OC=NC1=O   barrier 76.3 kcal/mol; energy change 4.6 kcal/mol
  O=C1CC12OCN=C2O   barrier 92.8 kcal/mol; energy change 49.8 kcal/mol
Reactions of CC1=CSC(N)(S)CC1
  CC1=CSC([NH3+])([S-])CC1   barrier 33.1 kcal/mol; energy change 22.8 kcal/mol
  CC1[CH-][S+]2SC2(N)CC1   barrier 34.9 kcal/mol; energy change 25.3 kcal/mol
  CC(C=S)CCC(N)=S   barrier 35.0 kcal/mol; energy change 0.9 kcal/mol
  C/C(=C/S)CCC(N)=S   barrier 35.1 kcal/mol; energy change 0.9 kcal/mol
  CC1=CSC(=N)CC1.S   barrier 35.3 kcal/mol; energy change 12.2 kcal/mol
  C/C(=C/S)CCC(=N)S   barrier 42.3 kcal/mol; energy change 12.5 kcal/mol
  CC(C=S)CCC(=N)S   barrier 44.0 kcal/mol; energy change 14.0 kcal/mol
  C/C(=C/S)C/C=C(/N)S   barrier 49.8 kcal/mol; energy change 18.2 kcal/mol
Reactions of C/C(O)=[O+]/CF
  C=[O+]C(C)=O.F   barrier 28.1 kcal/mol; energy change 15.4 kcal/mol
  CC#[O+].OCF   barrier 43.8 kcal/mol; energy change 12.1 kcal/mol
  C=[O+]C(C)(O)F   barrier 52.1 kcal/mol; energy change 18.4 kcal/mol
  C=C([OH2+])OCF   barrier 83.6 kcal/mol; energy change 44.3 kcal/mol